Easiest reactions found, calculated (electronic energies, gas phase; reactants and products apart; closed-shell steps only; machine-learned potential)

C=C(NC)OC#CC(C)(C)S
- C=C=NC.CC(C)(S)C=C=O: Ea = 125 ± 3 kJ/mol; energy change -38 ± 3 kJ/mol
- C#CNC.CC(C)(S)C=C=O: Ea = 165 ± 3 kJ/mol; energy change +29 ± 3 kJ/mol
- C/N=C(/C)OC#CC(C)(C)S: Ea = 258 ± 3 kJ/mol; energy change -28 ± 3 kJ/mol

CCN1O[C@H](Cl)[C@](C)(N)[C@H]1N
- C/C=N/[C@H](N)[C@@](C)(N)[C@H](O)Cl: Ea = 232 ± 3 kJ/mol; energy change -113 ± 3 kJ/mol
- C=C(N)C(N)NCC.O=CCl: Ea = 333 ± 9 kJ/mol; energy change -41 ± 3 kJ/mol

CCC(P)B(N)O
- CCC=P.NBO: Ea = 262 ± 2 kJ/mol; energy change +123 ± 2 kJ/mol
- CCCP.NB=O: Ea = 290 ± 2 kJ/mol; energy change +95 ± 2 kJ/mol
- CC.NB(O)C=P: Ea = 338 ± 9 kJ/mol; energy change +79 ± 2 kJ/mol
- CCC1[PH]2=[O+][B-]12N.[H][H]: Ea = 345 ± 2 kJ/mol; energy change +101 ± 2 kJ/mol
- CCCP.N=BO: Ea = 367 ± 2 kJ/mol; energy change +185 ± 2 kJ/mol
- NB(O)CCCP: Ea = 453 ± 2 kJ/mol; energy change +3 ± 2 kJ/mol

BC(=C)C(C)F.OCCNCCl
- CC(F)C1[BH2-][NH+](CCl)CCOC1: Ea = 167 ± 4 kJ/mol; energy change -152 ± 4 kJ/mol

CC1N=C1C#N
- C/C=N\[C]C#N: Ea = 202 ± 2 kJ/mol; energy change +26 ± 2 kJ/mol
- C#N.C=CC#N: Ea = 305 ± 2 kJ/mol; energy change -67 ± 2 kJ/mol
- CC1=NC1C#N: Ea = 395 ± 2 kJ/mol; energy change -37 ± 2 kJ/mol
- CC1=NC1=C=N: Ea = 445 ± 2 kJ/mol; energy change +131 ± 2 kJ/mol

NC=C=C(F)SC(S)Cl
- N/C=C/C(F)=S.S=CCl: Ea = 56 ± 3 kJ/mol; energy change -62 ± 3 kJ/mol
- F.N=CC#CSC(S)Cl: Ea = 128 ± 3 kJ/mol; energy change +39 ± 3 kJ/mol
- Cl.NC=C=C(F)SC=S: Ea = 135 ± 3 kJ/mol; energy change +37 ± 3 kJ/mol
- NC=C=C(F)S.S=CCl: Ea = 175 ± 3 kJ/mol; energy change +80 ± 3 kJ/mol
- N=C/C=C(/F)SC(S)Cl: Ea = 191 ± 3 kJ/mol; energy change -74 ± 3 kJ/mol
- N=CC#CF.SC(S)Cl: Ea = 215 ± 3 kJ/mol; energy change +163 ± 3 kJ/mol

CCSC(F)=S.Cl/C=C\C1CN1
- CCSC(F)([S-])[NH+]1CC1/C=C\Cl: Ea = 67 ± 4 kJ/mol; energy change +22 ± 4 kJ/mol
- CCS[C@H](F)S[C@H](Cl)/C=C1\CN1: Ea = 186 ± 4 kJ/mol; energy change +8 ± 4 kJ/mol
- CCS[C@H](F)SN1C[C@@H]1/C=C\Cl: Ea = 243 ± 4 kJ/mol; energy change +14 ± 4 kJ/mol

CCSN[SiH3]
- CC=S.N[SiH3]: Ea = 262 ± 2 kJ/mol; energy change +48 ± 1 kJ/mol
- CCS[SiH2]N: Ea = 295 ± 2 kJ/mol; energy change -148 ± 1 kJ/mol
- C1CSN[SiH2]1.[H][H]: Ea = 320 ± 2 kJ/mol; energy change +57 ± 2 kJ/mol